Calculated reactions (gas phase, no zero-point energy; products apart; from a machine-learned potential)

reactant: CC(=O)C1=C(C)[N:1](C)[CH2:2]1
product: CC(=O)C(/C(C)=[N:1]/C)=[CH2:2]
bonds: broken N1–C2
barrier: 1.24 ± 0.03 eV
reaction energy: -0.42 ± 0.03 eV

reactant: CC(C1=C([CH3:2])N(C)C1)=[O:1]
product: C/C(=C1\CN(C)C1=[CH2:2])[OH:1]
bonds: broken C2–H3; formed O1–H3
barrier: 1.43 ± 0.03 eV
reaction energy: 0.43 ± 0.03 eV

reactant: CC1=C(C(C)=[O:1])[CH2:3][N:2]1C
product: CC1=C(/C(C)=[N:2]/C)[CH2:3][O:1]1
bonds: broken N2–C3; formed O1–C3
barrier: 1.86 ± 0.03 eV
reaction energy: 0.49 ± 0.03 eV

reactant: CC(=O)C1=C([CH3:1])[N:2](C)C1
product: C/C([O-])=C1\C[NH+:2](C)C1=[CH2:1]
bonds: broken C1–H3; formed N2–H3
barrier: 3.33 ± 0.03 eV
reaction energy: 1.53 ± 0.03 eV

reactant: CCO[C@@H:1]1C[C@@H:2]1[CH:3]=O
product: CCO[CH2:1]C[CH:2]=[C:3]=O
bonds: broken C1–C2, C3–H4; formed C1–H4
barrier: 2.07 ± 0.01 eV
reaction energy: -0.19 ± 0.01 eV

reactant: CCO[C@@H]1[CH2:1][C@@H:2]1[CH:3]=O
product: CCOC([CH3:1])[CH:2]=[C:3]=O
bonds: broken C1–C2, C3–H4; formed C1–H4
barrier: 2.56 ± 0.02 eV
reaction energy: -0.37 ± 0.01 eV

reactant: CCO[C@@H:1]1[CH2:2][C@@H:3]1C=O
product: CCO/[CH:1]=[CH:2]/[CH2:3]C=O
bonds: broken C1–C3, C2–H4; formed C3–H4
barrier: 2.66 ± 0.01 eV
reaction energy: -0.34 ± 0.01 eV

reactant: CCO[C@@H:1]1[CH2:2][C@@H:3]1C=O
product: CCO[C:1](=[CH2:2])[CH2:3]C=O
bonds: broken C1–H4, C2–C3; formed C3–H4
barrier: 2.95 ± 0.09 eV
reaction energy: -0.47 ± 0.01 eV

reactant: CC[O:1][C@H:2]1[C@@H](C=O)[CH2:3]1
product: CC[OH:1].O=CC1[CH:2]=[CH:3]1
bonds: broken O1–C2, C3–H4; formed O1–H4
barrier: 3.53 ± 0.01 eV
reaction energy: 1.78 ± 0.01 eV